Calculated reactions and barriers (electronic energies, gas phase; relative to separate molecules; ±3 kJ/mol)

C#CC[C:1]#[N:2].CO/[CH:4]=C/C=[CH2:3]>>C#CC[C:1]1=[N:2][CH2:3]C=C[CH:4]1OC
formed C1-C4, N2-C3
barrier 136 kJ/mol   ΔE -86 kJ/mol